Computed reactions and their energies (gas phase, electronic energies; products apart; machine-learned potential)

reaction, reaction energy (kcal/mol)
N=C1CC=NC1(Cl)N=O -> Cl.N=C1C=CN=C1N=O | 14.6 ± 2.1
N=C1CC=NC1(Cl)N=O -> N=C=C/C=N\C(Cl)=N/O | 1.9 ± 0.6
N=C1CC=NC1(Cl)N=O -> C/C=N\C(Cl)(C#N)N=O | 9.4 ± 0.6
C[C@H](O)C(=N)B1N[C@@H]1Cl -> CC1OB(NCCl)C1=N | -47.5 ± 0.6
C[C@H](O)C(=N)B1N[C@@H]1Cl -> CC(O)C(=N)B1C=N1.Cl | 22.6 ± 0.6
C[C@H](O)C(=N)B1N[C@@H]1Cl -> CC(O)C(=N)BC(=N)Cl | 10.2 ± 0.6
C[C@H](O)C(=N)B1N[C@@H]1Cl -> C/C(O)=C(\N)B1NC1Cl | -3.1 ± 0.6
C=C(S)C1(CO)C=CCO1 -> C/C(S)=C1/C=CCO1.C=O | 11.7 ± 0.7
C=C(S)C1(CO)C=CCO1 -> C[C@]1(S)[C@@H]2C=CO[C@@]21CO | 4.4 ± 0.7
C=C(S)C1(CO)C=CCO1 -> C=C(S)C1=CCCO1.C=O | 16.3 ± 0.7
C=C(S)C1(CO)C=CCO1 -> CC(=S)C1(CO)C=CCO1 | -4.7 ± 0.7
C=C(S)C1(CO)C=CCO1 -> C=CS.OCc1ccco1 | 7.3 ± 0.7
C=C(S)C1(CO)C=CCO1 -> C=C(S)C(/C=C\CO)=C\O | 6.5 ± 0.7
C=C(S)C1(CO)C=CCO1 -> C=C(S)[C@]12CO[C@H]1CCO2 | 6.2 ± 0.7
C=C(S)C1(CO)C=CCO1 -> C=C=S.OCC1C=CCO1 | 26.4 ± 0.7